Isomers, calculated energies in kcal/mol (gas phase, electronic energies; best shapes found)

| isomer | energy |
|---|---|
| C[C@@H]1CCC[C@]1(O)[C@@H](F)C=S | 0.0 |
| CCCCCC(=O)/C(F)=C\S | 1.5 ± 0.8 |
| CCCCC/C(O)=C(\F)C=S | 2.1 ± 0.8 |

| isomer | energy |
|---|---|
| NC1OC=CNP1 | 0.0 |
| N/C=P\NCC=O | 2.0 ± 0.5 |
| N=CPNCC=O | 8.4 ± 0.5 |
| N=CPN/C=C\O | 8.7 ± 0.5 |
| N/C=P/N/C=C\O | 11.0 ± 0.5 |
| NC=[PH]1NC=CO1 | 15.2 ± 0.5 |
| NC=[PH]=[NH+]/C=C\[O-] | 32.4 ± 0.5 |

| isomer | energy |
|---|---|
| C=NC1=C(NC)C(C)C1 | 0.0 |
| C=NC(=C)/C(=C/C)NC | 1.0 ± 0.6 |
| C=C1[N-]CC(C)/C1=[NH+]/C | 19.9 ± 2.1 |

| isomer | energy |
|---|---|
| C/C=N\C1CC/C1=N\C | 0.0 |
| C=C/N=C\C(CC)=N\C | 0.5 ± 0.6 |
| C[C@@H]1N[C@H]2CC=C2N1C | 12.5 ± 0.7 |
| C/C=[NH+]\[C-]1CC/C1=N\C | 20.9 ± 0.7 |
| C=CN1[C@@H]2CC[C@@]21NC | 22.6 ± 0.6 |
| C[C]NC1CC/C1=N\C | 32.6 ± 0.6 |